Easiest reactions found, calculated (electronic energies, gas phase; reactants and products apart; closed-shell steps only; machine-learned potential)

reaction, reaction energy, barrier (kcal/mol)
C=C=CC(N)C(=O)F>>C#CC.N=CC(=O)F,21.9 ± 0.6,48.3 ± 0.6
C=C=CC(N)C(=O)F>>C=C=CC=N.F.[C-]#[O+],22.6 ± 0.6,50.6 ± 0.6
C=C=CC(N)C(=O)F>>C=C=CC(=N)C=O.F,21.1 ± 0.6,52.8 ± 0.6
C=C=CC(N)C(=O)F>>C#C/C=C\C(=O)F.N,14.8 ± 0.6,59.2 ± 0.6
C=C=CC(N)C(=O)F>>C=C=CC(N)=C=O.F,33.5 ± 0.6,65.3 ± 0.6
C=C=CC(N)C(=O)F>>C=C=C/C(N)=C(\O)F,17.5 ± 0.6,77.1 ± 0.6
C=C(C)C(=S)C(CO)CBr>>C[C@H]1COC[C@@H](CBr)C1=S,-11.5 ± 0.7,52.8 ± 0.7
C=C(C)C(=S)C(CO)CBr>>C=C(C)[C@]1(S)OC[C@@H]1CBr,10.2 ± 0.7,53.8 ± 0.7
C=C(C)C(=S)C(CO)CBr>>CC1(C)OCC(CBr)C1=S,-14.2 ± 0.7,54.8 ± 0.8
C=C(C)C(=S)C(CO)CBr>>Br.C=C(C)C(=S)C(=C)CO,18.6 ± 0.7,61.0 ± 0.7
C=C(C)C(=S)C(CO)CBr>>CC1=C(S)C(CBr)COC1,-10.8 ± 0.7,67.1 ± 0.7
C=C(C)C(=S)C(CO)CBr>>C=C(C)[C@H]1SOC[C@H]1CBr,5.9 ± 0.7,73.5 ± 0.7
C=C(C)C(=S)C(CO)CBr>>C=C(C)C(=S)CCBr.C=O,18.7 ± 0.7,102.0 ± 0.7
CC(=C=C(Cl)Cl)CCN>>C=C(C)C=C(Cl)Cl.C=N,8.5 ± 0.6,43.4 ± 0.7
CC(=C=C(Cl)Cl)CCN>>C/C(C#CCl)=C\CN.Cl,19.5 ± 0.7,52.6 ± 0.6
CC(=C=C(Cl)Cl)CCN>>C=C(C#CCl)CCN.Cl,20.2 ± 0.6,54.8 ± 0.6
CCC(O)CC1CC1>>CC/C=C/C1CC1.O,12.6 ± 0.3,69.7 ± 0.3
CCC(O)CC1CC1>>C/C=C/CC1CC1.O,13.3 ± 0.3,70.4 ± 0.3
CCC(O)CC1CC1>>C/C=C/CC(O)CC,-9.2 ± 0.3,72.2 ± 2.0
CCC(O)CC1CC1>>CC1CC1.CCC=O,13.6 ± 0.3,89.7 ± 0.3
CCC(O)CC1CC1>>CC.O=CCC1CC1,14.4 ± 0.3,90.2 ± 0.3
CCC(O)CC1CC1>>CC/C=C/C(O)CC,-7.3 ± 0.3,98.0 ± 0.3
CNC1C=CC1.NC1(S)C=N1>>CN[C@@H]1C[C@H](S[C@]2(N)C=N2)C1,-29.1 ± 0.8,47.4 ± 0.8
C=C(C)/C=C/C=C=O>>C=C(C)C1C=CC1=O,7.3 ± 0.3,31.0 ± 0.3
C=C(C)/C=C/C=C=O>>CC1=CC=CC(=O)C1,-26.3 ± 0.3,57.5 ± 2.0